Isomers, calculated energies in kcal/mol (gas phase, electronic energies; best shapes found; machine-learned potential, ±0.7 kcal/mol)

| isomer | energy |
|---|---|
| CN[C@H](N)[C@@H](C)SC(=S)S | 0.0 |
| C[C@H]1S[C@H](S)SN(C)[C@@H]1N | 3.3 |
| C[C@@H](S)[C@@H](N)N(C)SC=S | 15.6 |
| CNS[C@@H](S)S[C@H](C)C=N | 17.2 |
| CC1SC([S-])[SH+]N(C)C1N | 34.7 |

---

| isomer | energy |
|---|---|
| C[Si](C)(C)CCC(=O)[O-] | 0.0 |
| C[Si](C)(C)C/C=C(\[O-])O | 22.9 |
| [CH2-][Si](C)(C)CCC(=O)O | 44.0 |